Isomers by computed energy, eV (gas phase, no zero-point energy; best shapes found; machine-learned potential, ±0.03 eV)

CCC(=C\Cl)/N=C/N < CC/C(=C\Cl)NC=N < CCC1=N[C@H](N)[C@H]1Cl
0.00, 0.09, 0.45

---

C/C(C#N)=C/BC=O < C/C(C#N)=C\BC=O < CC1(C#N)C=[BH-]C=[O+]1
0.00, 0.08, 0.32

---

O=C1SC(Cl)=C(F)C12CC2 < O=C(F)C1=C(C(=S)Cl)CC1 < O=C=C1CC[C@]2(Cl)S[C@]12F < O=C1S[C@H](Cl)[C@@]2(F)CC=C12 < O=C=C1CCC1(F)C(=S)Cl < O=CC1=CCC1(F)C(=S)Cl < O=C=C(CCCl)C(F)=C=S < O=C1C2=CC[C@]2(F)[C@@]1(S)Cl
0.00, 0.25, 0.35, 0.56, 1.05, 1.16, 1.32, 2.45

---

CN/C(C)=C\[C]N < CNC1(C)C=C1N < CNC1(N)C=C1C
0.00, 0.46, 0.49

---

Cc1nc(CO)cnc1C#N < Cc1[c-][nH+]c(C#N)c(CO)n1 < CC1=N/C(=C\O)C(C#N)N[C]1 < CC1=C=NC(C#N)C(CO)=N1
0.00, 1.98, 2.44, 3.21

---

C=C(N)C(=C)C(C)=N < CC1=NC/C1=C(\C)N < C=C1NC/C1=C(/C)N < C=C(N)C1=C(C)NC1 < CC1=[NH+][CH-]/C1=C(\C)N
0.00, 0.34, 0.62, 0.67, 2.13